Substituent effects on [R]CC(N)(O)CO (loss of water), calculated (gas phase, no zero-point energy; products apart; closed-shell steps only; lowest routes found; ±0.6 kcal/mol)

R = cyanomethyl: N#CCCC(N)(O)CO → N#CCCC(=N)CO.O

R,barrier relative to R = H / kcal/mol,reaction energy / kcal/mol
H,0.0,12.3
4-cyanophenyl,0.6,13.1
cyanomethyl,6.3,13.5
methoxymethyl,1.9,11.8
4-methylphenyl,0.9,14.2
fluoro,9.6,14.7
cyclobutyl,6.1,11.6
cyclopropyl,4.3,11.8
(R = H: 51.5 kcal/mol)